Calculated relative energies of isomers, kcal/mol (electronic energies, gas phase; best shapes found)

| isomer | energy |
|---|---|
| NC(=S)CC1CCC1 | 0 |
| N=C(S)CC1CCC1 | 11 ± 1 |
| [NH3+]/C([S-])=C/C1CCC1 | 36 ± 1 |

---

| isomer | energy |
|---|---|
| C#CCC1(O)CCCN1 | 0 |
| C#CCC(=O)CCCN | 7 ± 1 |
| C#CCC(O)(CC)N=C | 13 ± 1 |

---

| isomer | energy |
|---|---|
| O=C(Cl)C=C=S | 0 |
| O=C1SC=C1Cl | 8 ± 1 |
| O=C=C(Cl)C=S | 14 ± 1 |
| O=CC(Cl)=C=S | 16 ± 1 |
| O=C=C=CSCl | 27 ± 1 |
| O=C(Cl)C1=CS1 | 36 ± 1 |

---

| isomer | energy |
|---|---|
| CC([SiH3])(Cl)C(=O)S | 0 |
| CC([SiH3])(S)C(=O)Cl | 0 |
| CC([SiH3])OC(=S)Cl | 17 ± 1 |
| CC(O)([SiH3])C(=S)Cl | 18 ± 1 |
| C=C([SiH3])C(O)(S)Cl | 19 ± 1 |
| C[C@]1([SiH3])O[C@]1(S)Cl | 33 ± 1 |

---

| isomer | energy |
|---|---|
| C/N=C1/C=CCCO1 | 0 |
| C=NC1=CCCCO1 | 7 ± 1 |
| C=CCCC(=O)N=C | 7 ± 1 |
| C/N=C1\OC[C@H]2C[C@@H]12 | 9 ± 1 |
| C=N/C=C/CCC=O | 16 ± 1 |
| [CH]/N=C1\CCCCO1 | 42 ± 1 |
| C=N[C-]1CCCC=[O+]1 | 50 ± 2 |

---

| isomer | energy |
|---|---|
| CCC[C@@](O)(CO)[C@@H](C)O | 0 |
| CC[C@@H](O)[C@@](O)(CC)CO | 2 ± 1 |
| CC[C@](CO)(OC)[C@@H](C)O | 14 ± 1 |

---

| isomer | energy |
|---|---|
| CC1C=NO[Si]1(C)C | 0 |
| C=C(/C=N/O)[SiH](C)C | 39 ± 1 |
| C[C@H]1C=NOC[Si@H]1C | 47 ± 1 |
| C[C@H]1C=NOC[Si@@H]1C | 47 ± 1 |
| CC(=C=NO)[SiH](C)C | 53 ± 1 |
| C/C(=C/N=O)[SiH](C)C | 54 ± 1 |
| C[SiH](C)C1(C)C=NO1 | 54 ± 1 |

---

| isomer | energy |
|---|---|
| C[C@@H](F)[C@@H](N)[C@](C)(O)C=N | 0 |
| CO/C(=C\N)[C@H](N)[C@@H](C)F | 14 ± 1 |
| CO[C@@H](C=N)[C@H](N)[C@@H](C)F | 16 ± 1 |

---

| isomer | energy |
|---|---|
| CC(C)=C/N=C\F | 0 |
| C[C@H]1C[C@@H]1/N=C\F | 12 ± 1 |
| C=C(C)/C=N\CF | 13 ± 1 |

---

| isomer | energy |
|---|---|
| CC1=[N+](C)C=C([O-])C1C | 0 |
| C/C=C(/C)N(C)C=C=O | 19 ± 1 |
| C#COC(C)/C(C)=N/C | 39 ± 1 |